Lowest calculated barriers found (gas phase, electronic energies; reactants and products apart; closed-shell steps only)

Reactions of CC1=CC[C@@H](O)[C@H](C)C1
→ C[C@@H]1C[C@]2(C)CC[C@H]1O2: activation energy 3.16 ± 0.02 eV, reaction energy -0.13 ± 0.02 eV
→ C[C@@H]1C[C@H](C)[C@@H]2C[C@H]1O2: activation energy 3.52 ± 0.02 eV, reaction energy 0.67 ± 0.02 eV
→ CCC/C(C)=C\CC=O: activation energy 3.91 ± 0.02 eV, reaction energy 0.62 ± 0.02 eV
→ C/C=C(/C)CC(C)C=O: activation energy 3.94 ± 0.02 eV, reaction energy 0.57 ± 0.02 eV
→ C/C=C(\O)CC=C(C)C: activation energy 4.18 ± 0.09 eV, reaction energy 0.76 ± 0.02 eV

* * *

Reactions of C=C1CC(S)C1.CC(F)(F)CN
→ CC(F)(F)CN[C@]1(C)C[C@H](S)C1: activation energy 2.43 ± 0.04 eV, reaction energy -0.95 ± 0.04 eV  (addition)
→ CC(F)(F)[C@@H](N)C[C@H]1C[C@@H](S)C1: activation energy 3.92 ± 0.04 eV, reaction energy -1.12 ± 0.04 eV  (addition)

* * *

Reactions of CC/N=C(/Cl)C(C)(F)F
→ C/C=N/C(Cl)=C(/C)F.F: activation energy 3.18 ± 0.03 eV, reaction energy 0.72 ± 0.03 eV  (loss of hydrogen fluoride)